Loss of methanol, calculated barrier and reaction energy (gas phase, electronic energies; products apart; closed-shell steps only; from a machine-learned potential, ±0.03 eV)

barrier, reaction energy in eV
COC(C)(F)P(C)C(O)O>>C=C(F)P(C)C(O)O.CO  3.32  1.14
CN(C)C(O)=S>>CN=C=S.CO  3.95  1.13
COC(C)C(OC)OC>>CO.CO/C=C(/C)OC  3.10  0.93
CO[C@@]1(Cl)CC[C@]1(F)Cl>>CO.FC1(Cl)CC=C1Cl  3.53  1.09
CO/C(S)=C(\C)CS>>CC(=C=S)CS.CO  1.60  0.82
CCOC(N)(CC=O)OC>>CCO/C(N)=C\C=O.CO  2.53  0.69